Substituent effects on [R]C(=O)C1CC1, computed (electronic energies, gas phase; closed-shell steps only; lowest routes found)

R = 2-thienyl: O=C(c1cccs1)C1CC1 → C=CCC(=O)c1cccs1

R,barrier / eV,reaction energy / eV
formyl,2.63 ± 0.09,-0.07 ± 0.01
methoxymethyl,2.70 ± 0.09,-0.09 ± 0.01
4-(trifluoromethyl)phenyl,2.70 ± 0.10,-0.10 ± 0.05
bromo,2.70 ± 0.09,-0.11 ± 0.02
chloromethyl,2.71 ± 0.09,-0.09 ± 0.02
4-chlorophenyl,2.71 ± 0.09,-0.10 ± 0.04
2-furyl,2.71 ± 0.09,-0.08 ± 0.02
phenyl,2.72 ± 0.09,-0.11 ± 0.02
4-fluorophenyl,2.73 ± 0.09,-0.11 ± 0.04
2-thienyl,2.75 ± 0.09,-0.09 ± 0.03
cyclobutyl,2.77 ± 0.09,-0.09 ± 0.02
methylthio,2.77 ± 0.09,-0.09 ± 0.02
methoxy,2.82 ± 0.09,-0.10 ± 0.01
phenoxy,2.85 ± 0.09,-0.10 ± 0.02